Isomers, calculated energies in kJ/mol (gas phase, no zero-point energy; best shapes found; machine-learned potential, ±2 kJ/mol)

| isomer | energy |
|---|---|
| C#C/C=C/C1(N)CO1 | 0 |
| C#CC=C=C(N)CO | 22 |
| C=C1C=C1C(=N)CO | 33 |